Hydrogen shift, calculated (gas phase, no zero-point energy; closed-shell steps only; ±0.03 eV)

barrier, reaction energy in eV
CC1CNC(=O)C(F)=N1 | CC1=NC(F)=C([O-])[NH2+]C1 | 3.02 | 1.94
NNC1=COCC1 | NNC1=C[OH+]C[CH-]1 | 3.48 | 3.12
O=C=CCc1ccncc1 | O=C=C/C=C1/C=CN=CC1 | 4.28 | 1.01
ClCC1=C(Cl)NCC1 | ClCC1C[CH-][NH+]=C1Cl | 2.78 | 1.37
N#CCC(=O)C(=O)c1ccc(N)cc1 | N#CCC(=O)C(=O)C1=CCC(=N)C=C1 | 3.55 | 1.31
CC1CNC(=O)C(F)=N1 | CC1C=[NH+]C([O-])=C(F)N1 | 3.10 | 2.15